Isomers by computed energy, kJ/mol (gas phase, electronic energies; best shapes found; machine-learned potential, ±3 kJ/mol)

isomer,energy
COCC(CC#N)CC=O,0
COCC1C=COC(=N)C1,22
COCC(/C=C/O)CC#N,41
COCC(C=C=N)CC=O,117
CO[C@H]1N[C]C[C@H]1CC=O,154
COCC1(CC=O)CC1=N,162
COC[C@H]1C[C]N[C@@H]1C=O,175
COC[C@H]1C=C=N[C@H](O)C1,203

isomer,energy
CCNCC(=O)SC,0
CCNCC(=O)CS,28
CCNCC1(O)CS1,67
CCN/C=C(/O)CS,74

isomer,energy
CS/N=C(\S)CF,0
CSNC(F)C=S,36
CSN1[C@@H](F)[C@H]1S,103
CS/[N+](=C/S)[CH-]F,226

isomer,energy
COC(=O)CC(Br)CC=O,0
COC(=O)CC(Br)/C=C/O,30
CO[C@]1(O)C[C@H](Br)C=CO1,53
CO/C(O)=C\C(Br)CC=O,112

isomer,energy
CC(=O)N[S+]1[BH2-]C1,0
CC12O[NH+]1[BH2-]CS2,146
C=C(NO)[S+]1[BH2-]C1,223
CC1([S+]2[BH2-]C2)NO1,238

isomer,energy
C#CC(=C)C(C)=C=CCl,0
C=C=CCC(=C)C#CCl,37
C#C[C@H]1C[C@]1(C)C#CCl,62